Isomers, calculated energies in kJ/mol (gas phase, no zero-point energy; best shapes found; ±2 kJ/mol)

N=C(C#CF)C=O  0
N=CC(=O)C#CF  3
FC#C[C@@]12N[C@@H]1O2  284